Calculated reaction energies (gas phase, no zero-point energy; products apart; closed-shell steps only; from a machine-learned potential, ±0.5 kcal/mol)

Reactions of NC(SS)/C(O)=N/CCl
- C=NC(=O)C(N)SS.Cl: ΔE = +12.4 kcal/mol  (loss of hydrogen chloride)
- N=C/C(O)=N/CCl.SS: ΔE = +21.5 kcal/mol
- NC(SS)C(=O)/N=C/Cl.[H][H]: ΔE = +28.9 kcal/mol  (loss of hydrogen)

---

Reactions of S=C1OC1Br
- O=C1SC1Br: ΔE = -18.2 kcal/mol  ([1,3] shift of a group)
- O=CC(=S)Br: ΔE = -20.1 kcal/mol

---

Reactions of C[C@@H](O)[C@@H]1CCN1
- C=C.CC(O)C=N: ΔE = +13.8 kcal/mol  (retro-[2+2] cycloaddition)
- C=CC(C)O.C=N: ΔE = +19.1 kcal/mol  (retro-[2+2] cycloaddition)